Lowest calculated barriers found (gas phase, electronic energies; products apart; closed-shell steps only)

reaction, reaction energy, barrier (kJ/mol)
C=C1C(=O)OCC=C1C>>Cc1ccoc(=O)c1C  -51 ± 2  286 ± 2
C=C1C(=O)OCC=C1C>>C=C(C=O)/C(C)=C\C=O  94 ± 2  322 ± 2
C=C1C(=O)OCC=C1C>>CC1=C2CC1COC2=O  237 ± 2  330 ± 2
C=C1COC(CCl)=C(N)C1>>C=C1COC(=C)C(=N)C1.Cl  67 ± 3  85 ± 3
C=C1COC(CCl)=C(N)C1>>C[C@]12CO/C(=C\Cl)[C@@]1(N)C2  27 ± 3  284 ± 3
C=C1COC(CCl)=C(N)C1>>C=C1C=C(N)C(=C)OC1.Cl  36 ± 3  311 ± 3